Substituent effects on [R]CCCl with cyanomethanide (substitution at carbon), calculated (gas phase, no zero-point energy; relative to the pair in contact; lowest routes found)

R = methoxymethyl: COCCCCl.[CH2-]C#N → COCCCCC#N.[Cl-]

barrier, kJ/mol
COCCCCl.[CH2-]C#N → COCCCCC#N.[Cl-]: 39 ± 3
ClCCBr.[CH2-]C#N → N#CCCCBr.[Cl-]: 40 ± 2
ClCCCc1ccccc1.[CH2-]C#N → N#CCCCCc1ccccc1.[Cl-]: 40 ± 4
CCCl.[CH2-]C#N → CCCC#N.[Cl-]: 40 ± 2
C#CCCCCl.[CH2-]C#N → C#CCCCCC#N.[Cl-]: 41 ± 3
C=CCCCl.[CH2-]C#N → C=CCCCC#N.[Cl-]: 43 ± 2
N#CCCCCl.[CH2-]C#N → N#CCCCCC#N.[Cl-]: 45 ± 3
FCCCCl.[CH2-]C#N → N#CCCCCF.[Cl-]: 46 ± 2
N#Cc1ccc(CCCl)cc1.[CH2-]C#N → N#CCCCc1ccc(C#N)cc1.[Cl-]: 47 ± 4
Fc1ccc(CCCl)cc1.[CH2-]C#N → N#CCCCc1ccc(F)cc1.[Cl-]: 47 ± 4
ClCCc1ccccc1.[CH2-]C#N → N#CCCCc1ccccc1.[Cl-]: 48 ± 4
C#CCCCl.[CH2-]C#N → C#CCCCC#N.[Cl-]: 51 ± 2
CC#CCCCl.[CH2-]C#N → CC#CCCCC#N.[Cl-]: 52 ± 3